Calculated reactions (gas phase, electronic energies; relative to the pair in contact; products in contact; machine-learned potential, ±0.9 kcal/mol)

[Br-].[O-][N+](/[CH:1]=C/c1ccc(F)cc1)=[O:2] → O=[N+](/[C-:1]=C/c1ccc(F)cc1)[OH:2].[Br-] (hydrogen shift, carried by another molecule): broken C1–H3; formed O2–H3; Ea = 47.9 kcal/mol, ΔE = 31.8 kcal/mol

O=[N+:2]([O-])/[CH:1]=C/c1ccc(F)cc1.[Br-:3] → Fc1ccc(/C=[CH:1]\[Br:3])cc1.O=[N:2][O-] (substitution at carbon): broken C1–N2; formed C1–Br3; Ea = 51.5 kcal/mol, ΔE = 23.3 kcal/mol

[Br-:3].[O-][N+:1](/C=C/c1ccc(F)cc1)=[O:2] → O=[N:1]/C=C/c1ccc(F)cc1.[O-:2][Br:3] (substitution at oxygen): broken N1–O2; formed O2–Br3; Ea = 68.3 kcal/mol, ΔE = 64.5 kcal/mol